Calculated reactions, lowest barriers found (gas phase, no zero-point energy; reactants and products apart; closed-shell steps only; machine-learned potential)

From C=C1C2=CCOC1S2
  C=CC(=S)C(=C)C=O   barrier 2.9 ± 0.6 kcal/mol, energy change -55.4 ± 0.6 kcal/mol

From CC(C)(C)C1CS1.CCO
  CCOSC(C)C(C)(C)C   barrier 74.4 ± 2.1 kcal/mol, energy change -3.7 ± 0.7 kcal/mol
  CC(SCCO)C(C)(C)C   barrier 77.1 ± 2.1 kcal/mol, energy change -17.8 ± 0.7 kcal/mol
  CCC1(C(C)(C)C)CS1.O   barrier 92.3 ± 2.1 kcal/mol, energy change -10.9 ± 0.7 kcal/mol

From C=C1CN1.CC#CN(C)N
  CC1=[C-][N+](C)(N)CC(=N)C1   barrier 30.9 ± 0.7 kcal/mol, energy change -34.8 ± 0.7 kcal/mol
  C=C=C(N(C)N)C1(C)CN1   barrier 36.2 ± 0.7 kcal/mol, energy change -40.3 ± 0.7 kcal/mol

From CSC12C=C1C2.NC(F)(N=O)P1OO1
  CS[C@@]12C=C1[C@@H]2ON[C@@](N)(F)P1OO1   barrier 21.7 ± 1.0 kcal/mol, energy change -18.4 ± 1.0 kcal/mol